Lowest calculated barriers found (gas phase, electronic energies; reactants and products apart; from a machine-learned potential, ±0.5 kcal/mol)

CON1CCCC1=C=O
- C=O.O=CC1=NCCC1: barrier 22.3 kcal/mol   reaction energy -34.5 kcal/mol
- COC(=O)C1=NCCC1: barrier 28.5 kcal/mol   reaction energy -66.2 kcal/mol


OC1NCCCO1
- O=CNCCCO: barrier 39.5 kcal/mol   reaction energy -8.0 kcal/mol
- NCCCOC=O: barrier 41.1 kcal/mol   reaction energy -3.6 kcal/mol
- C1=NCCCO1.O: barrier 47.1 kcal/mol   reaction energy 8.3 kcal/mol
- O/C=N/CCCO: barrier 59.4 kcal/mol   reaction energy 5.2 kcal/mol
- O/C=N\CCCO: barrier 59.7 kcal/mol   reaction energy 4.7 kcal/mol
- O=C1NCCCO1.[H][H]: barrier 91.5 kcal/mol   reaction energy 5.3 kcal/mol


C#[N+][O-].COC(=O)OCCCl
- COC1(OCCCl)OC=NO1: barrier 26.6 kcal/mol   reaction energy -18.4 kcal/mol
- CO/C=N\OC(=O)OCCCl: barrier 40.1 kcal/mol   reaction energy -20.6 kcal/mol
- CO/N=C\OC(=O)OCCCl: barrier 55.7 kcal/mol   reaction energy -23.7 kcal/mol